Easiest reactions found, calculated (electronic energies, gas phase; products apart; closed-shell steps only)

reaction, reaction energy, barrier (kJ/mol)
CC(O)/C(=C/O)N=S -> CC(O)/C(C=O)=N/S | -42 ± 9 | 14 ± 9
CC(O)/C(=C/O)N=S -> C/C(O)=C(/C=O)NS | -79 ± 9 | 172 ± 9
CC(O)/C(=C/O)N=S -> C[C@@H]1O[C@@H](O)/C1=N/S | +9 ± 9 | 213 ± 9
CC(O)/C(=C/O)N=S -> CC=O.OC=C=NS | +122 ± 9 | 221 ± 9
N[C@@]12CCC[C@@H]1CCN2 -> N=C1CCCC1CCN | +38 ± 3 | 234 ± 3
N[C@@]12CCC[C@@H]1CCN2 -> C1CC2=NCCC2C1.N | +49 ± 3 | 241 ± 3
N[C@@]12CCC[C@@H]1CCN2 -> CCCC1CCN=C1N | -6 ± 3 | 345 ± 3
N[C@@]12CCC[C@@H]1CCN2 -> CCCC1CCNC1=N | +3 ± 3 | 348 ± 3
N[C@@]12CCC[C@@H]1CCN2 -> N=C1CCCCCCN1 | +23 ± 3 | 355 ± 3
CC[C@@]1(Br)ON[C@@H](C)O1 -> Br.C/C=C1/ONC(C)O1 | +103 ± 3 | 103 ± 3
CC[C@@]1(Br)ON[C@@H](C)O1 -> Br.C/C=C1\ONC(C)O1 | +104 ± 3 | 117 ± 3
CC[C@@]1(Br)ON[C@@H](C)O1 -> CCC(=O)OC(C)NBr | -97 ± 3 | 208 ± 9
CC[C@@]1(Br)ON[C@@H](C)O1 -> CC(N)=O.CCC(=O)Br | -181 ± 3 | 219 ± 3
CC[C@@]1(Br)ON[C@@H](C)O1 -> C/C=C(/Br)OC(C)NO | +103 ± 3 | 324 ± 3
C=C(N)C(C)OC#CN -> C=CC(=C)N.NC=C=O | -47 ± 3 | 122 ± 3
C=C(N)C(C)OC#CN -> C[C@@H]1C[C@@]1(N)C(N)=C=O | -109 ± 3 | 197 ± 3
C=C(N)C(C)OC#CN -> C=C(N)C(C)O[C]C=N | +83 ± 3 | 318 ± 3